Calculated barriers (gas phase, electronic energies; from a machine-learned potential, ±3 kJ/mol)

C[BH2-]/[O+]=C/CS(C)=O

| product | barrier (kJ/mol) |
|---|---|
| C[BH2-]O/C=C\[S+](C)O | 155 |
| C[BH2-]O/C=C/[S+](C)O | 160 |
| [CH2-][S+](O)C/C=[O+]/[BH2-]C | 216 |
| C[BH2-][OH+]/C=C\S(C)=O | 293 |

* * *

COC[S+]1CC1C(F)F

| product | barrier (kJ/mol) |
|---|---|
| C[O+]1CSC(C(F)F)C1 | 142 |
| C=C(SC[OH+]C)C(F)F | 182 |
| C=[O+]CSCCC(F)F | 195 |
| COC/[S+]=C\CC(F)F | 215 |